Isomers by computed energy, kcal/mol (gas phase, no zero-point energy; best shapes found; ±0.6 kcal/mol)

C/C=C1\BC(C)CC1  0.0
B/C(=C\C)CCC=C  22.2
B/C(=C\C)C/C=C/C  23.3
C[C@H]1B2[C@@H]1CC[C@H]2C  26.0